Loss of carbon monoxide, calculated barrier and reaction energy (gas phase, electronic energies; products apart, ions in contact; closed-shell steps only)

(barrier, reaction energy; kJ/mol)
O=C=CC1CCN=N1 → C=C1CCN=N1.[C-]#[O+]: 294 ± 2, -10 ± 2
CCC(C)(C=N)OC=O → CCC(C)(O)C=N.[C-]#[O+]: 292 ± 3, 30 ± 3
CCOC(=O)C(=O)Br → CCOC(=O)Br.[C-]#[O+]: 170 ± 2, 5 ± 2
CCC(=O)C(Cl)C=O → CC/C(O)=C/Cl.[C-]#[O+]: 189 ± 2, 16 ± 2
O=C=C1CCNC(=O)O1 → O=C1CCNC1=O.[C-]#[O+]: 208 ± 3, -68 ± 3
N#[N+]CC=O → C[N+]#N.[C-]#[O+]: 191 ± 2, -51 ± 2
COC(=O)CC(O)(O)N(C)C → COCC(O)(O)N(C)C.[C-]#[O+]: 455 ± 3, 125 ± 3
O=C1CC(=O)[C@@H](F)[C@@H]1O → CC(=O)C(F)C=O.[C-]#[O+]: 308 ± 3, 31 ± 3